Calculated relative energies of isomers, kJ/mol (electronic energies, gas phase; best shapes found; from a machine-learned potential)

CC#C/C=C\C=N/OC(C)=O  0
CC1=C=C[C@H]2C=NO[C@]1(C)O2  123 ± 3
CC1=C=C[C@H]2[C]NO[C@]1(C)O2  262 ± 3
CC1=C(C)C2=C[C@H](O1)[C@@H]2N=O  326 ± 3

Nc1ccc[nH]1  0
NC1=NC=CC1  25 ± 2
N=C1CC=CN1  32 ± 2
N#CC/C=C\N  47 ± 2
C/C=C\NC#N  87 ± 2
N=C/C=C\C=N  123 ± 2
[NH-]C1=CCC=[NH+]1  201 ± 2
[NH-]C1=CC=C[NH2+]1  204 ± 2

C=C(C)COC(=O)NC  0
CN=C1OCC(C)CO1  78 ± 3
C=C(C)CO/C(O)=N\C  89 ± 3

N/N=C1/OCNC1N  0
C=NC(N)/C(O)=N\N  25 ± 2
N=C/C(=N\N)OCN  34 ± 2
N=CNCO/[C-]=N/[NH3+]  225 ± 2

O=CSNC(O)CS  0
O[C@H]1SC[C@@H](O)NS1  0
O=CSCC(O)NS  4 ± 2
O[CH-][S+]1NC(O)CS1  161 ± 2

C[C@](S)(Cl)C1=N[C@H](Cl)CC1  0
C[C@]1(Cl)S[C@H](Cl)NC12CC2  61 ± 3
CC(S)(Cl)C1(/N=C/Cl)CC1  127 ± 3
C[C-]([SH+]Cl)C1(/N=C/Cl)CC1  245 ± 3

C[C@]12CC[C@@]1(CO)CS2  0
C=C1CCC1(CO)CS  23 ± 3
C[C@]12CC[C@@]1(CS)CO2  42 ± 3

C[C@H](F)[C@]1(C)P[C@H]1C  0
CC(=P)[C@H](C)[C@H](C)F  16 ± 2
C/C(P)=C(\C)C(C)F  21 ± 2
C/C=C(/C)C(C)(F)P  34 ± 2

C=C/C=C(/C)COC  0
C=C=CC(C)COC  59 ± 1
C#CC(CC)COC  63 ± 1

C=C(CC(F)(Br)CC)NC  0
CCC(F)(Br)C/C(C)=N\C  0
C=C(C[C@H](F)[C@@H](C)Br)NC  3 ± 3